Calculated reaction energies (gas phase, electronic energies; relative to separate molecules; closed-shell steps only; ±0.8 kcal/mol)

reactant: CCC1CNO1.OCCC#CF
product: CCC1C[NH+](/C(=[C-]\F)CCO)O1
reaction energy: 0.9 kcal/mol

* * *

reactant: N=CC(=O)ON.NCOC=O
product: NCOC(=O)N/C=C(\O)ON
reaction energy: -7.8 kcal/mol